Calculated reaction energies (electronic energies, gas phase; products apart; closed-shell steps only; ±0.6 kcal/mol)

C[C@H]1C[CH2:1][C@:2](C)([O:3]N)C1 → CC1C[CH:1]=[C:2](C)C1.N[OH:3] (fragmentation): broken C1–H4, C2–O3; formed O3–H4; reaction energy +16.8 kcal/mol

C[C@H]1CC[C@:1]([CH3:2])([O:3]N)C1 → CC1CC[C:1](=[CH2:2])C1.N[OH:3] (fragmentation): broken C1–O3, C2–H4; formed O3–H4; reaction energy +20.1 kcal/mol

O=C(F)[N:1]1N[CH2:4][O:3][CH2:2]1 → [CH2:2]=[O:3].[O-]/C(F)=[N:1]\[NH+]=[CH2:4] (retro-[3+2] cycloaddition): broken N1–C2, O3–C4; reaction energy +29.7 kcal/mol

O=[C:1](F)[N:2]1NC[O:4][CH2:3]1 → O=[C:1](F)[O:4]CN[N:2]=[CH2:3] (rearrangement): broken C1–N2, C3–O4; formed C1–O4; reaction energy +0.2 kcal/mol

FC(=[O:1])[N:2]1CO[CH2:3][NH:4]1 → F/C([OH:1])=[N:2]/CO[CH:3]=[NH:4] (rearrangement): broken N2–N4, C3–H5; formed O1–H5; reaction energy -8.1 kcal/mol

O=C(F)N1C[O:1][CH2:2][NH:3]1 → O=C(F)N(C[OH:1])[N:3]=[CH2:2] (rearrangement): broken O1–C2, N3–H4; formed O1–H4; reaction energy +1.9 kcal/mol

FC(=[O:1])[N:2]1CO[CH2:3][NH:4]1 → F/C([OH:1])=[N:2]\CO[CH:3]=[NH:4] (rearrangement): broken N2–N4, C3–H5; formed O1–H5; reaction energy -6.7 kcal/mol